Computed reactions and barriers (gas phase, electronic energies; relative to separate molecules; closed-shell steps only; machine-learned potential, ±0.8 kcal/mol)

COC(=O)O[NH2:3].CSC(N)[CH:2]=[CH2:1] → COC(=O)O[NH:3][CH2:1][CH2:2]C(N)SC (addition): broken N3-H4; formed C1-N3, C2-H4; barrier 55.9 kcal/mol   ΔE = -21.3 kcal/mol